Computed activation energies (gas phase, no zero-point energy; from a machine-learned potential, ±3 kJ/mol)

{"reactant": "C=C(C)c1ccc(S(C)=O)o1", "reactions_kj_mol": [{"product": "C=C(C)c1ccc([S+]([CH2-])O)o1", "barrier": 220, "type": "[1,3] hydrogen shift"}, {"product": "C=C(C)C1=CCC2(CS2=O)O1", "barrier": 355}]}